Calculated start, saddle point and product (gas phase, no zero-point energy; from a machine-learned potential, ±2 kJ/mol)

CC1=C(C)NOC=N1 → CC(=N)/C(C)=N\C=O (ring opening)

Start (Å)
C 0.045 0.548 -1.953
C 0.379 0.024 -0.597
C -0.435 -0.015 0.466
C -1.887 0.313 0.539
N 0.089 -0.465 1.725
O 1.501 -0.211 1.828
C 2.168 -0.545 0.688
N 1.697 -0.482 -0.486
H -0.962 0.954 -2.003
H 0.747 1.333 -2.231
H 0.144 -0.248 -2.691
H -2.428 -0.508 1.015
H -2.050 1.199 1.154
H -2.316 0.475 -0.444
H 0.006 -1.481 1.797
H 3.194 -0.826 0.888

Saddle point (Å), 52 kJ/mol above the start
C -0.049 0.227 -1.960
C 0.272 -0.280 -0.592
C -0.563 -0.183 0.498
C -1.725 0.757 0.630
N -0.176 -0.855 1.630
O 1.521 -0.442 1.915
C 2.090 -0.494 0.767
N 1.579 -0.689 -0.432
H -1.118 0.323 -2.124
H 0.422 1.197 -2.124
H 0.371 -0.461 -2.691
H -2.512 0.314 1.235
H -1.413 1.685 1.111
H -2.136 1.011 -0.344
H 0.174 -1.771 1.362
H 3.155 -0.273 0.810

Product (Å), -145 kJ/mol from the start
C -0.068 -0.144 -1.912
C 0.366 -0.267 -0.483
C -0.662 0.035 0.575
C -1.497 1.263 0.367
N -0.860 -0.705 1.593
O 2.040 -1.743 1.713
C 2.128 -0.750 1.033
N 1.569 -0.603 -0.231
H -0.972 -0.727 -2.084
H -0.301 0.895 -2.148
H 0.727 -0.492 -2.565
H -2.117 1.421 1.243
H -0.868 2.138 0.198
H -2.137 1.150 -0.509
H -0.228 -1.506 1.598
H 2.771 0.099 1.307

Bond lengths, start to saddle to product (Å; atoms in order): N5–O6 1.44, 1.77, 3.08


CCC1(O)CPO1 → C=C(O)CC.O=P (retro-[2+2] cycloaddition)

Start (Å)
C -0.985 0.976 -1.450
C -0.827 0.313 -0.089
C 0.617 -0.012 0.246
O 1.432 1.108 0.276
C 0.813 -0.848 1.517
P 1.151 -2.262 0.367
O 1.129 -0.986 -0.712
H -0.531 1.968 -1.471
H -2.039 1.109 -1.689
H -0.531 0.368 -2.229
H -1.392 -0.621 -0.064
H -1.216 0.953 0.704
H 1.316 1.592 -0.547
H 1.704 -0.530 2.053
H -0.043 -0.902 2.182
H -0.211 -2.681 0.277

Saddle point (Å), 123 kJ/mol above the start
C -0.900 0.999 -1.414
C -0.857 0.340 -0.046
C 0.512 0.175 0.515
O 1.433 1.042 0.227
C 0.819 -0.772 1.551
P 1.086 -2.199 0.203
O 1.163 -1.248 -1.024
H -0.546 2.032 -1.388
H -1.925 1.035 -1.774
H -0.301 0.418 -2.113
H -1.323 -0.643 -0.063
H -1.396 0.940 0.698
H 1.219 1.480 -0.609
H 1.746 -0.546 2.064
H -0.014 -1.008 2.203
H -0.326 -2.503 0.341

Product (Å), +71 kJ/mol from the start
C -1.066 0.670 -1.265
C -0.978 0.482 0.249
C 0.421 0.322 0.759
O 1.346 1.181 0.319
C 0.834 -0.656 1.605
P 1.338 -2.001 -0.311
O 1.807 -1.105 -1.407
H -0.635 1.622 -1.582
H -2.108 0.685 -1.572
H -0.548 -0.128 -1.795
H -1.556 -0.386 0.559
H -1.403 1.356 0.752
H 1.110 1.498 -0.560
H 1.832 -0.615 2.015
H 0.103 -1.300 2.070
H -0.109 -2.084 -0.467

Bond lengths, start to saddle to product (Å; atoms in order): C3–O7 1.46, 2.19, 2.94; C5–P6 1.85, 1.98, 2.40